Calculated reactions, lowest barriers found (electronic energies, gas phase; relative to separate molecules; machine-learned potential)

Reactions of C1=CCC=C1.N#CCCC#N

| product | barrier (eV) | reaction energy (eV) |
|---|---|---|
| N#CCCC(=N)C1C=CC=C1 | 1.50 ± 0.03 | -0.34 ± 0.03 |
| N#CC[C@@H](C#N)[C@@H]1C=CCC1 | 2.10 ± 0.03 | -0.87 ± 0.03 |
| N#CCC[C@@H]1C=CC[C@@H]1C#N | 2.79 ± 0.09 | -0.95 ± 0.03 |
| N#CCCC(=N)C1=CCC=C1 | 3.93 ± 0.04 | -0.62 ± 0.03 |